Reactions found by calculation (gas phase, electronic energies; products apart; from a machine-learned potential)

C1C[CH:2]([Br:3])C(=[CH2:1])O1 → C1C[CH:2]=C([CH2:1][Br:3])O1 ([1,3] shift of a group): broken C2-Br3; formed C1-Br3; energy change 5 ± 2 kJ/mol; barrier 196 ± 9 kJ/mol

C=C1OC[CH2:1][CH:2]1[Br:3] → C=C1OC[CH:1]=[CH:2]1.[BrH:3] (loss of hydrogen bromide): broken C1-H4, C2-Br3; formed Br3-H4; energy change 68 ± 2 kJ/mol; barrier 211 ± 2 kJ/mol

C=C1OC[CH2:1][CH:2]1[Br:3] → C=C1OC[CH:1]([Br:3])[CH2:2]1 (rearrangement): broken C1-H4, C2-Br3; formed C1-Br3, C2-H4; energy change 2 ± 2 kJ/mol; barrier 289 ± 2 kJ/mol

BrC1C(=[CH2:1])[O:2][CH2:3][CH2:4]1 → BrC(C([CH3:1])=[O:2])[CH:4]=[CH2:3] (rearrangement): broken O2-C3, C4-H5; formed C1-H5; energy change -2 ± 2 kJ/mol; barrier 304 ± 9 kJ/mol

BrC1C[CH2:2]OC1=[CH2:1] → BrC1C[CH-:2][O+]=C1[CH3:1] ([1,4] hydrogen shift): broken C2-H3; formed C1-H3; energy change 167 ± 2 kJ/mol; barrier 354 ± 2 kJ/mol

C=[C:1]1[O:2]CC[CH:3]1Br → C=[C:1]=[C:3](Br)CC[OH:2] (rearrangement): broken C1-O2, C3-H4; formed O2-H4; energy change 117 ± 2 kJ/mol; barrier 376 ± 2 kJ/mol

C=CN[CH:1]1C=CC=[CH:2]1 → C=CN[C:1]1=CC=C[CH2:2]1 ([1,5] hydrogen shift): broken C1-H3; formed C2-H3; energy change -30 ± 2 kJ/mol; barrier 112 ± 2 kJ/mol

C1=C[CH:4]=C[CH:3]1[NH:2]C=[CH2:1] → C1=C[CH:4]([CH2:1]C=[NH:2])C=[CH:3]1 ([3,3] sigmatropic shift): broken N2-C3; formed C1-C4; energy change -36 ± 2 kJ/mol; barrier 150 ± 2 kJ/mol

C1=[CH:3]C(N[CH:2]=[CH2:1])[CH:4]=C1 → C1=C[C@H:4]2[C@@H]3N[C@H:2]([CH2:1]2)[C@H:3]13 (rearrangement): formed C1-C4, C2-C3; energy change 19 ± 2 kJ/mol; barrier 167 ± 2 kJ/mol

C=[CH:1][NH:2][CH:3]1C=C[CH:4]=C1 → C1=C[CH2:4]C=[CH:3]1.C=[C:1]=[NH:2] (fragmentation): broken C1-H5, N2-C3; formed C4-H5; energy change 81 ± 2 kJ/mol; barrier 263 ± 3 kJ/mol

C(=[CH2:1])[NH:2]C1[CH:3]=CC=[CH:4]1 → C1=C[CH2:4][C@@H]2[N:2]=C[CH2:1][C@H:3]12 (rearrangement): broken N2-H5; formed C1-C3, C4-H5; energy change -101 ± 2 kJ/mol; barrier 291 ± 3 kJ/mol

C=C[NH:1]C1[CH:2]=CC=[CH:3]1 → C=C[N:1]1[C@H]2[C@@H:2]1C=C[CH2:3]2 (rearrangement): broken N1-H4; formed N1-C2, C3-H4; energy change 58 ± 2 kJ/mol; barrier 295 ± 2 kJ/mol